Retro-[4+2] cycloaddition, calculated barrier and reaction energy (gas phase, electronic energies; products apart; closed-shell steps only; from a machine-learned potential)

(barrier, reaction energy; kcal/mol)
CC1(C)C=C=COC1>>C#CC=O.C=C(C)C  39.2 ± 0.4  3.6 ± 0.3
C1=CSCCN=1>>C#CN=C.C=S  46.5 ± 0.4  36.6 ± 0.4
CC1(C)C=C=COC1>>C#CC=C(C)C.C=O  35.8 ± 0.4  1.3 ± 0.3
NC1CCC=C(F)O1>>C=CC(=O)F.C=CN  34.7 ± 0.6  17.7 ± 0.6
C1=CSCCN=1>>C=C.N#CC=S  21.7 ± 0.4  -2.7 ± 0.4
C1=NC[C@H]2OC[C@H]2C1>>C1=COC1.C=CN=C  71.8 ± 0.6  51.8 ± 0.6
N=C1OCC=C(Cl)C1=O>>C=CC(Cl)=C=O.N=C=O  59.7 ± 0.7  15.0 ± 0.6
CC(=O)N1CCCC(S)=C1C>>C=C.C=C(S)/C(C)=N/C(C)=O  65.2 ± 0.8  41.6 ± 0.8
CC1=C(S)N(C)CN(C)C1>>C=C(C)/C(S)=N/C.C=NC  42.9 ± 0.7  23.1 ± 0.7
C=C=C1OC=C(O)C(O)O1>>C=C=C=O.O=C/C(O)=C/O  31.4 ± 0.4  2.2 ± 0.4
O=CN1OC=CCP1>>C=CC=O.O=CN=P  19.6 ± 0.6  6.8 ± 0.6
CC1=NC(CO)OCN1>>C=O.CC(=N)/N=C/CO  42.4 ± 0.7  32.8 ± 0.6